Isomers by computed energy, kJ/mol (gas phase, electronic energies; best shapes found; from a machine-learned potential, ±2 kJ/mol)

CC1OCC(N)=NC1=N  0
C=C(N)/N=C(/N)C(C)=O  21
CC1=C(N)N=C(N)CO1  27
CC1OC=C(N)N=C1N  30
CC1=C(N)NC(=N)CO1  37
CO/C(C)=C(/N)N=C=N  131
C=C=C(N)/N=C(/N)CO  154

---

C=CC(=C)CNC=O  0
C/C=C1\CN=COC1  20
C=C1CN(C=O)C1C  44
C=NC/C(C=O)=C\C  56
[C-]#[N+]C/C(=C\C)CO  101

---

CC(=S)C1=CB1  0
C#C/C(C)=B/S  31
CC1(S)B2C=C21  129
CC(=[SH+])[B-]1=C=C1  166

---

CC/C(=C/Br)CBr  0
CCC(Br)/C=C\Br  1
CC[C@@H]1[C@H](Br)[C@@H]1Br  50